Loss of formaldehyde, calculated reaction energy and barrier (gas phase, no zero-point energy; products apart; closed-shell steps only)

reaction energy, barrier in kcal/mol
CC=C=C(CC)OCO>>C/C=C\C(=O)CC.C=O  -7.8 ± 0.4  30.1 ± 0.4
O=NC(=O)CO>>C=O.O=C=NO  +4.6 ± 2.0  35.3 ± 2.0
CCCC(CO)C(C)=O>>C=O.CCC/C=C(\C)O  +32.1 ± 0.4  39.9 ± 0.4
CCOCCOCO>>C=O.CCOCCO  +17.7 ± 0.3  49.7 ± 0.3
CO[C@@H]1NC=C[C@]1(C)OC>>C=O.COC1NCC=C1C  +11.7 ± 0.7  50.3 ± 0.7
CC(N)SN(S)CO>>C=O.CC(N)SNS  +19.5 ± 0.6  51.9 ± 0.6
CCC(C=O)(CBr)PO>>C=O.CC/C(CBr)=P/O  +23.9 ± 0.6  55.2 ± 0.7
C=C1SCNC=C1CO>>C=O.CC1=C=CNCS1  +54.8 ± 0.6  57.9 ± 0.6
CC(C)=C(CO)C(O)(O)Br>>C=O.CC(C)=CC(O)(O)Br  +20.3 ± 0.7  82.3 ± 0.7
CC(C)C(=C=C=O)CCO>>C=O.CC(=C=C=O)C(C)C  +19.5 ± 0.4  92.4 ± 0.4
N/C(O)=C/C(CO)CBr>>C=O.N/C(O)=C/CCBr  +21.4 ± 0.6  95.1 ± 0.6
CC(=O)C(C)(C)C(Br)CO>>C=O.CC(=O)C(C)(C)CBr  +21.3 ± 0.7  99.2 ± 0.7